CC(=O)CO with 11 partners: lowest computed barriers found (gas phase, electronic energies; relative to separate molecules; closed-shell steps only; machine-learned potential)

| partner | products | barrier (kJ/mol) | reaction energy (kJ/mol) |
|---|---|---|---|
| hydrogen bromide | CC(O)(Br)CO | 53 ± 2 | -51 ± 2 |
| hydrogen chloride | CC(O)(Cl)CO | 75 ± 2 | -44 ± 2 |
| hydrazoic acid | CC(O)(CO)N=[N+]=[N-] | 87 ± 2 | -39 ± 2 |
| hydrazine | CC(O)(CO)NN | 98 ± 2 | -68 ± 2 |
| dimethylamine | CN(C)C(C)(O)CO | 99 ± 2 | -46 ± 2 |
| ethanol | CCOC(C)(O)CO | 141 ± 1 | -52 ± 1 |
| silane | CC(CO)O[SiH3] | 159 ± 2 | -155 ± 2 |
| 1-methoxybutadiene | C/C=C\[C@@H](OC)[C@@H](O)C(C)=O | 166 ± 2 | -81 ± 2 |
| pyrrole | C/C(=C/O)OC1CC=CN1 | 181 ± 3 | 57 ± 3 |
| phosphine | CC(O)(P)CO | 187 ± 2 | -37 ± 2 |
| trimethylamine | COC(C)(CO)N(C)C | 264 ± 3 | -2 ± 3 |